Calculated start, saddle point and product (gas phase, no zero-point energy; ±0.6 kcal/mol)

N#C/C(ON)=C(\O)C(Cl)C=O → N#C[C@@]1(ON)C(=O)[C@@H](Cl)[C@H]1O

16
reactant, positions in Å
N -1.34 1.70 -2.95
C -0.81 1.14 -2.08
C -0.12 0.44 -1.04
O 1.20 0.12 -1.27
N 1.94 1.34 -1.51
C -0.72 0.07 0.10
O -2.00 0.39 0.32
C 0.05 -0.66 1.15
Cl 0.56 0.45 2.48
C -0.72 -1.76 1.86
O -1.90 -1.94 1.72
H 2.64 1.33 -0.77
H 2.43 1.14 -2.37
H -2.40 -0.32 0.85
H 0.97 -1.06 0.73
H -0.12 -2.36 2.56

16
transition state, 37.7 kcal/mol above the reactant
N -1.58 0.58 -2.97
C -0.95 0.45 -2.00
C -0.17 0.23 -0.83
O 1.08 -0.30 -1.01
N 1.85 0.58 -1.88
C -0.59 0.73 0.42
O -1.69 1.22 0.70
C 0.22 0.04 1.54
Cl -0.05 0.71 3.14
C -0.53 -1.20 1.25
O -1.79 -1.28 1.55
H 2.69 0.76 -1.33
H 2.13 -0.03 -2.64
H -2.13 -0.35 1.69
H 1.28 -0.07 1.34
H -0.09 -2.08 0.80

16
product, 5.5 kcal/mol relative to the reactant
N -1.99 -0.37 -2.38
C -1.21 -0.27 -1.53
C -0.18 -0.13 -0.50
O 1.12 -0.35 -1.00
N 1.42 0.70 -1.94
C -0.21 1.14 0.41
O -0.57 2.26 0.29
C 0.22 0.26 1.60
Cl -0.49 0.57 3.17
C -0.32 -0.96 0.80
O -1.67 -1.21 1.02
H 2.41 0.87 -1.77
H 1.36 0.24 -2.85
H -1.84 -1.13 1.97
H 1.30 0.23 1.69
H 0.30 -1.86 0.82

Changing bonds at start, saddle and product (Å; atoms numbered as listed): O7-H14 0.97, 1.91, 3.99; C3-C10 3.69, 2.55, 1.55; O11-H14 1.91, 0.99, 0.96


FC12CC1=N2 → [C-]#[N+]C(=C)F

7
reactant, positions in Å
F 1.20 -0.44 -1.34
C 0.34 -0.63 -0.35
C 0.05 0.47 0.55
C -1.23 0.09 -0.32
N -0.93 -1.14 -0.66
H 0.55 1.41 0.41
H -0.18 0.21 1.57

7
transition state, 1.4 kcal/mol above the reactant
F 0.98 -0.18 -1.60
C 0.32 -0.49 -0.50
C 0.22 0.42 0.55
C -1.36 -0.09 -0.19
N -0.87 -1.21 -0.63
H 0.67 1.40 0.46
H 0.03 0.04 1.54

7
product, -43.0 kcal/mol relative to the reactant
F 0.66 -0.05 -1.66
C 0.10 -0.04 -0.45
C 0.77 0.26 0.65
C -2.37 -0.65 -0.56
N -1.23 -0.37 -0.50
H 1.81 0.51 0.58
H 0.26 0.25 1.60

Bond lengths, start to saddle to product (Å; atoms in order): C2-C4 1.73, 1.75, 2.55; C3-C4 1.59, 1.82, 3.49